Easiest reactions found, calculated (electronic energies, gas phase; products apart; closed-shell steps only)

# C[C+](C)C1CO1

| product | reaction energy (kJ/mol) | barrier (kJ/mol) |
|---|---|---|
| CC1(C)C2C[O+]21 | 20 ± 1 | 33 ± 1 |
| C=[O+]C=C(C)C | -38 ± 1 | 62 ± 1 |
| CC(C)C1=[O+]C1 | -7 ± 1 | 79 ± 1 |

* * *

# COC/N=C/[C@H](C)C[C@H]1CO1

| product | reaction energy (kJ/mol) | barrier (kJ/mol) |
|---|---|---|
| COC/N=C/C(C)CCC=O | -91 ± 3 | 257 ± 9 |
| COC/N=C/C(C)/C=C/CO | -39 ± 3 | 267 ± 3 |
| COC/N=C/C(C)/C=C\CO | -32 ± 3 | 269 ± 3 |
| COC/N=C/C(C)CC(C)=O | -128 ± 3 | 270 ± 9 |

* * *

# C[C@H]1C[C@H]2CN[C@@H]1N2

| product | reaction energy (kJ/mol) | barrier (kJ/mol) |
|---|---|---|
| C[C@@H]1C=N[C@H](CN)C1 | -8 ± 2 | 250 ± 2 |
| C[C-]1C[C@H]2CN[C@@H]1[NH2+]2 | 301 ± 2 | 320 ± 2 |
| C[C@H]1[CH-][C@H]2CN[C@@H]1[NH2+]2 | 307 ± 2 | 325 ± 2 |
| CCCC1CNC=N1 | -16 ± 2 | 336 ± 2 |
| CCCC1CN=CN1 | -14 ± 2 | 358 ± 9 |
| CN[C@@H]1NC=C[C@@H]1C | 39 ± 2 | 366 ± 2 |

* * *

# C[C+](CCC#N)c1ccccc1

| product | reaction energy (kJ/mol) | barrier (kJ/mol) |
|---|---|---|
| CC1(CC#N)CC12C=C[CH+]C=C2 | 49 ± 4 | 221 ± 4 |
| C/N=C1/CC[C+]1c1ccccc1 | 123 ± 4 | 473 ± 9 |
| CC1CCC#[N+]c2ccccc21 | 0 ± 4 | 563 ± 9 |

* * *

# CC1(Cl)COCO1

| product | reaction energy (kJ/mol) | barrier (kJ/mol) |
|---|---|---|
| C=C1COCO1.Cl | 88 ± 2 | 150 ± 2 |
| CC1=COCO1.Cl | 87 ± 2 | 159 ± 2 |
| C=C(Cl)COCO | 64 ± 2 | 299 ± 2 |
| C/C(Cl)=C\OCO | 53 ± 2 | 348 ± 2 |
| C=O.CC1(Cl)CO1 | 162 ± 2 | 367 ± 2 |

* * *

# C#C[C@]1(C)C[C@@H]1C(=O)N=S

| product | reaction energy (kJ/mol) | barrier (kJ/mol) |
|---|---|---|
| CC1=C=COC(N=S)=CC1 | 29 ± 9 | 126 ± 9 |
| C#CC1(C)C=C1.O=C=NS | 109 ± 9 | 195 ± 9 |